Loss of hydrogen bromide: 10 computed examples (gas phase, no zero-point energy; products apart; closed-shell steps only; from a machine-learned potential)

(barrier, reaction energy; kcal/mol)
CCC=C=C(N)SBr → Br.CCC#CC(N)=S: 32.3 ± 0.6, 2.3 ± 0.6
COC1=C(CBr)C(S)P1 → Br.C=C1C(OC)=PC1S: 33.6 ± 0.6, 12.0 ± 0.6
C[SiH2]NSC(C)Br → Br.C=CSN[SiH2]C: 39.1 ± 0.5, 21.7 ± 0.5
CCC1(Br)CC(=O)C1 → Br.CCC1=CC(=O)C1: 49.7 ± 0.6, 19.5 ± 0.6
C=C(Br)C(Br)CN → Br.C=C(Br)/C=C/N: 51.5 ± 0.5, 11.7 ± 0.5
CC/N=C(\C(C)=O)C(C)Br → Br.C=C/C(=N/CC)C(C)=O: 52.3 ± 0.7, 20.7 ± 0.7
CC/N=C(\C(C)=O)C(C)Br → Br.C/C=C(\N=C\C)C(C)=O: 53.5 ± 0.8, 12.6 ± 0.7
C=C(Br)/C(=C/Cl)CC → Br.C#C/C(=C/Cl)CC: 60.5 ± 0.6, 31.2 ± 0.6
CNBr → Br.C=N: 60.7 ± 0.3, -3.1 ± 0.3
C=C(Br)C(Br)CN → Br.C#CC(Br)CN: 71.7 ± 0.5, 33.3 ± 0.5